Isomers by computed energy, eV (gas phase, electronic energies; best shapes found; from a machine-learned potential, ±0.03 eV)

CC(C=C=O)/C=C/S  0.00
C[C@@H]1[C@@H]2C(=O)[C@@H](S)[C@H]12  0.21
C=C[C@@H]1C=C(O)[C@H]1S  0.50
C[C@@H]1[C@H]([C]O)[C@@H]1C=S  2.18
C[C@@H]1C2=C(O)[C@@H](S)[C@@H]21  2.46

CC(C)=CC(/C=C/N)CN  0.00
CC(C)[C@@H]1[C@H](C=N)[C@@H]1CN  0.22
CC(C)[C@@H]1/C(=C/N)[C@@H]1CN  0.65
CC(C)[C@H]1/C(=C\CN)[C@@H]1N  0.90

C/C=C(\Br)C(C)=O  0.00
CC(C)=C(Br)C=O  0.23
CC(C)C(Br)=C=O  0.51
C[C@@H]1C[C@]1(Br)C=O  0.58

CC(F)(BO)/C=N/SCCl  0.00
C[C@@]1(F)BN(SCCl)[C@@H]1O  0.72
C/C(F)=[BH-]\[N+](=C/O)SCCl  1.77
C/C(F)=B\N(CO)SCCl  1.98